Lowest calculated barriers found (gas phase, no zero-point energy; reactants and products apart; closed-shell steps only; machine-learned potential)

C#CN=C=S.COCCOC

| product | barrier (kJ/mol) | reaction energy (kJ/mol) | kind |
|---|---|---|---|
| C#CN([C]S)C(COC)OC | 297 ± 9 | 92 ± 3 | addition |
| C#C/N=C(/S)COCCOC | 308 ± 3 | -43 ± 3 | addition |

---

C#CC1(O)CCC(CBr)=N1

| product | barrier (kJ/mol) | reaction energy (kJ/mol) | kind |
|---|---|---|---|
| C#CC(=O)CCC(=N)CBr | 209 ± 3 | 29 ± 3 |  |
| C=C1N2/C(=C\Br)CCC12O | 236 ± 3 | 57 ± 3 |  |
| C#CC1=NC(CBr)=CC1.O | 255 ± 3 | 47 ± 3 | loss of water |
| C#C.OC1=N/C(=C\Br)CC1 | 339 ± 3 | 66 ± 3 | loss of acetylene |
| C#CC(=O)/N=C(\CC)CBr | 350 ± 3 | 25 ± 3 |  |

---

COc1c(C)c[nH]c1F

| product | barrier (kJ/mol) | reaction energy (kJ/mol) | kind |
|---|---|---|---|
| COC1=C(C)CN=C1F | 171 ± 3 | -2 ± 3 | [1,5] hydrogen shift |
| COC1=C(C)C=NC1F | 196 ± 3 | 24 ± 3 | [1,5] hydrogen shift |
| COC1=C=NC=C1C.F | 351 ± 3 | 332 ± 9 | loss of hydrogen fluoride |